Computed reactions and their energies (gas phase, no zero-point energy; products apart, ions in contact; closed-shell steps only; from a machine-learned potential, ±0.03 eV)

# [SiH3][C@H]1CC[C@@H](Cl)C1

| product | reaction energy (eV) | kind |
|---|---|---|
| Cl.[SiH3]C1C=CCC1 | 0.75 | loss of hydrogen chloride |
| Cl.[SiH3]C1CC=CC1 | 0.78 | loss of hydrogen chloride |
| Cl[SiH2]C1CCCC1 | -1.53 |  |
| ClC1CCC[SiH2]C1 | -0.59 |  |

# C=CCCC(C=C)C(F)F

| product | reaction energy (eV) | kind |
|---|---|---|
| FC(F)C1CC=CCCC1 | -0.88 |  |
| CC1CC=C(C(F)F)CC1 | -1.15 |  |
| FC(F)C1=CCCCCC1 | -0.86 |  |
| C=C1[C@H](C)CC[C@H]1C(F)F | -0.93 |  |
| FC(F)C1C=CCCCC1 | -0.85 |  |
| C=CCC/C(C=C)=C\F.F | 0.69 | loss of hydrogen fluoride |

# CPOC(=S)C(O)SC

| product | reaction energy (eV) | kind |
|---|---|---|
| CPOC(=S)C=O.CS | 0.82 | loss of methanethiol |
| CPO/C(S)=C(\O)SC | 0.62 | [1,3] hydrogen shift |
| CSC(O)/C=[S+]/P(C)[O-] | 0.52 |  |

# CC(=S)CC1=CNC1

| product | reaction energy (eV) | kind |
|---|---|---|
| C=C(C=N)CC(C)=S | -0.93 | ring opening |
| C[C@H]1CC2=CN[C@@H]2S1 | -0.33 |  |

# COO[C@H]1C[C@H](C(N)=O)CO1

| product | reaction energy (eV) | kind |
|---|---|---|
| CO.NC(=O)C1COC(=O)C1 | -2.72 | loss of methanol |
| COOC1CCCO1.N=C=O | 0.71 | loss of isocyanic acid |

# OCCCCC(Br)CF

| product | reaction energy (eV) | kind |
|---|---|---|
| OCCCCC(F)CBr | -0.08 |  |
| Br.OCCCC/C=C/F | 0.93 | loss of hydrogen bromide |
| OCCCCCC(F)Br | 0.01 |  |
| C=CCCC(Br)CF.O | 0.46 | loss of water |
| C=O.CCCC(Br)CF | 0.76 | loss of formaldehyde |

# O=C=C1P/C1=C/O

| product | reaction energy (eV) | kind |
|---|---|---|
| O=C=C=C1PC1O | 0.71 | [1,3] shift of a group |
| O=C[C@]12P[C@H]1C2=O | 0.03 |  |
| O=CC1=[PH]=C1C=O | 0.05 | [1,6] hydrogen shift |
| O=C1C2/C(=C\O)P12 | -0.13 |  |
| O=CC12PC1=C2O | 1.27 |  |
| O=CC1=PC/1=C/O | 0.09 | [1,3] hydrogen shift |

# CC1(N)CCC(Cl)=NC1

| product | reaction energy (eV) | kind |
|---|---|---|
| C[C@]12CC[C@](Cl)(NC1)N2 | 0.11 |  |
| C=NC(Cl)CCC(C)=N | 0.74 |  |
| CC12CCC(=NC1)N2.Cl | 2.82 | loss of hydrogen chloride |
| CC1=CCC(Cl)=NC1.N | 0.59 | loss of ammonia |
| C=C1CCC(Cl)=NC1.N | 0.78 | loss of ammonia |
| C=NC(Cl)C/C=C(/C)N | 0.85 |  |
| C=NC(Cl)C/C=C(\C)N | 0.95 |  |
| CC/C(Cl)=N\CC(C)=N | 0.65 |  |

# CC#CC(F)(CO)CONC

| product | reaction energy (eV) | kind |
|---|---|---|
| C=O.CC=C=C(F)CONC | 1.11 | loss of formaldehyde |
| C=N.CC#CC(F)(CO)CO | -0.80 |  |
| CNOCC1(F)C=C(C)OC1 | -1.28 |  |

# C=C[C@H]([SiH3])C[C@H](C=C)C1CC1

| product | reaction energy (eV) | kind |
|---|---|---|
| C1=CC1.C=CC([SiH3])C/C=C/C | 2.19 |  |
| C=C[C@H]([SiH3])C[C@H](C=C)C(=C)C | -0.31 |  |

# C=CCCC(Br)NC(C)=O

| product | reaction energy (eV) | kind |
|---|---|---|
| C=CCC/C=[NH+]/C(C)=O.[Br-] | 0.73 | dissociation |
| CC(=O)N1[C@@H](Br)CC[C@H]1C | -0.76 |  |
| Br.C=CC/C=C/NC(C)=O | 0.84 | loss of hydrogen bromide |
| C.C=CCCC(Br)N=C=O | 0.78 | loss of methane |

# C=C(CO)CC(=O)C#N

| product | reaction energy (eV) | kind |
|---|---|---|
| C=C1COC(O)(C#N)C1 | -0.25 |  |
| C=C(CO)CN=C=C=O | 2.05 | [3,3] sigmatropic shift |
| N#CC1C=C(CO)CO1 | 0.10 |  |
| N#CC1C/C(=C\O)CO1 | -0.04 |  |
| CC1(CC(=O)C#N)CO1 | 0.38 |  |
| C=CCC(=O)C#N.C=O | 0.95 | loss of formaldehyde |